Loss of hydrogen fluoride, calculated (gas phase, no zero-point energy; products apart; closed-shell steps only; ±0.6 kcal/mol)

barrier, reaction energy in kcal/mol
- C[C@@](N)(CN)[C@@](N)(F)CN → CC(N)(CN)C(=N)CN.F: 38.2, 15.1
- N#CN1CONC1F → F.N#CN1C=NOC1: 42.9, 4.3
- N=C=C=C1CCC=C(F)O1 → F.N#CC#CCCC=C=O: 49.0, -2.7
- CC1=CCNPC1(F)Br → CC1=CCNP=C1Br.F: 54.9, 3.8
- C/C(P)=C(\C)C(C)F → C=C(P)/C(C)=C/C.F: 67.6, 13.8
- NO/C=C/[C@@H]1C[C@H]1F → F.NO/C=C/C1=CC1: 77.9, 29.0